Easiest reactions found, calculated (gas phase, no zero-point energy; relative to the pair in contact; products in contact; closed-shell steps only; from a machine-learned potential, ±0.5 kcal/mol)

product, barrier, reaction energy (kcal/mol)

**C=[N+]([O-])[O-].CC(=O)P(C)C**
C=C([O-])P(C)C.C[N+](=O)[O-]	20	3
C=P(C)=C(C)[O-].C[N+](=O)[O-]	30	27
C=N[O-].CC(=O)P(C)(C)=O	34	-45
C=[N+]([O-])C(C)([O-])P(C)(C)=O	36	-53
C/P=C(/C)[O-].CC[N+](=O)[O-]	42	-5

**CC(=O)[O-].O=C=O**
CC(=O)OC(=O)[O-]	1	-1

**CC#[O+].O=C=O**
O=C(O)CC#[O+]	60	22
C=C=[OH+].O=C=O	61	36
C[O+]=C=O.[C-]#[O+]	70	44
O=C1OCC=[O+]1	71	41

**O=C=O.[C-]#N**
N#CC(=O)[O-]	1	-11

**O=C=O.O=P([O-])(O)O**
O=C([O-])OP(=O)(O)O	3	-2
O=C(O)OP(=O)([O-])O	42	6

**C=[O+]C.O=C=O**
C=O.COC#[O+]	33	32
C=[O+]C(=O)OC	52	20
C=[O+]COC=O	55	23
C/[O+]=C\OC=O	69	6
C/[O+]=C/C(=O)O	73	16
C=[O+]CC(=O)O	79	17